Isomers by computed energy, kcal/mol (gas phase, electronic energies; best shapes found; machine-learned potential, ±0.6 kcal/mol)

O=C(O)C/C=[O+]/[O-]  0
O=C(O)/C=C\[OH+][O-]  13
O=C(O)/C=C/[OH+][O-]  22

C/C(=N/C1=CCCC1)OB(O)O  0
CC(=O)NC1=CCCC1B(O)O  8
C/C=C\C(=C/B(O)O)NC(C)=O  22
CC(=O)N=C=CCCCB(O)O  43

CC(C)=NC(C)CCl  0
C=CCNC(C)(C)Cl  5
CC1CN1C(C)(C)Cl  12

CC(C)(C)C1OO1  0
CC1(C)CC1OO  10
CC(C)(C)/C=[O+]/[O-]  27